Calculated reaction energies (electronic energies, gas phase; machine-learned potential)

reactant: C=CN(C)CC(=O)C=N
product: C[N+]1=CCNC=C([O-])C1
reaction energy: 27.1 ± 2.1 kcal/mol

reactant: C=CN(C)CC(=O)C=N
product: C=C(C=N)OC/C=N\C
reaction energy: 13.2 ± 0.6 kcal/mol

reactant: C=C(C)C(N)(CNC)OCl
product: CNCC(C)(CCl)C(N)=O
reaction energy: -69.0 ± 0.7 kcal/mol